Calculated reactions (electronic energies, gas phase; relative to separate molecules; closed-shell steps only; machine-learned potential)

{
  "reactant": "C=CC(=C)OC.FCCS",
  "reactions_ev": [
    {
      "product": "CO/C(C)=C/CSCCF",
      "barrier": 1.34,
      "error": 0.03,
      "type": "addition"
    },
    {
      "product": "C/C=C(\\CSCCF)OC",
      "barrier": 1.51,
      "error": 0.03,
      "type": "addition"
    },
    {
      "product": "C=CC(C)(OC)SCCF",
      "barrier": 1.59,
      "error": 0.03,
      "type": "addition"
    },
    {
      "product": "CO/C(C)=C/CC(S)CF",
      "barrier": 2.11,
      "error": 0.09,
      "type": "addition"
    },
    {
      "product": "C=C(CCSCCF)OC",
      "barrier": 2.26,
      "error": 0.03,
      "type": "addition"
    },
    {
      "product": "CO/C(C)=C/CC(F)CS",
      "barrier": 2.4,
      "error": 0.09,
      "type": "addition"
    }
  ]
}


{
  "reactant": "C=CC(=C)OC.OB(O)CS",
  "reactions_ev": [
    {
      "product": "CO/C(C)=C/CSCB(O)O",
      "barrier": 1.53,
      "error": 0.03,
      "type": "addition"
    },
    {
      "product": "C=CC(C)(OC)SCB(O)O",
      "barrier": 1.6,
      "error": 0.03,
      "type": "addition"
    },
    {
      "product": "C=CC(C)(OC)OB(O)CS",
      "barrier": 1.85,
      "error": 0.04,
      "type": "addition"
    },
    {
      "product": "CO/C(C)=C/CC(S)B(O)O",
      "barrier": 2.12,
      "error": 0.09,
      "type": "addition"
    },
    {
      "product": "C=C(CCOB(O)CS)OC",
      "barrier": 2.59,
      "error": 0.03,
      "type": "addition"
    }
  ]
}


{
  "reactant": "C=CN(C)C.C[Si](C)(C)CS",
  "reactions_ev": [
    {
      "product": "C=CC(S)[Si](C)(C)C.CNC",
      "barrier": 2.77,
      "error": 0.03
    },
    {
      "product": "CC(C[Si](C)(C)CS)N(C)C",
      "barrier": 2.93,
      "error": 0.04,
      "type": "addition"
    },
    {
      "product": "C=CC.CN(C)[Si](C)(C)CS",
      "barrier": 3.18,
      "error": 0.03
    },
    {
      "product": "CN(C)CCC[Si](C)(C)CS",
      "barrier": 4.23,
      "error": 0.04,
      "type": "addition"
    }
  ]
}


{
  "reactant": "C=CN(C)C.CC(=O)CS",
  "reactions_ev": [
    {
      "product": "CN(C)/C=C\\C(C)(O)CS",
      "barrier": 2.16,
      "error": 0.03,
      "type": "addition"
    },
    {
      "product": "C/C(=C\\S)OCCN(C)C",
      "barrier": 2.17,
      "error": 0.03,
      "type": "addition"
    },
    {
      "product": "C/N=C/CC(C)(CS)OC",
      "barrier": 3.16,
      "error": 0.03
    }
  ]
}


{
  "reactant": "C=CN(C)C.CC(C)(C)CS",
  "reactions_ev": [
    {
      "product": "CC(SCC(C)(C)C)N(C)C",
      "barrier": 1.07,
      "error": 0.03,
      "type": "addition"
    },
    {
      "product": "C[C@H]([C@@H](S)C(C)(C)C)N(C)C",
      "barrier": 2.76,
      "error": 0.03,
      "type": "addition"
    }
  ]
}


{
  "reactant": "C=CN(C)C.CP(C)CS",
  "reactions_ev": [
    {
      "product": "CC(SCP(C)C)N(C)C",
      "barrier": 0.98,
      "error": 0.03,
      "type": "addition"
    },
    {
      "product": "CN(C)CCSCP(C)C",
      "barrier": 2.25,
      "error": 0.03,
      "type": "addition"
    },
    {
      "product": "C[C@H]([C@H](S)P(C)C)N(C)C",
      "barrier": 2.59,
      "error": 0.03,
      "type": "addition"
    },
    {
      "product": "CN(C)CCC(S)P(C)C",
      "barrier": 3.8,
      "error": 0.03,
      "type": "addition"
    }
  ]
}


{
  "reactant": "C=CN(C)C.O=C(O)CS",
  "reactions_ev": [
    {
      "product": "CC(OC(=O)CS)N(C)C",
      "barrier": 0.33,
      "error": 0.03,
      "type": "addition"
    },
    {
      "product": "CC=[N+](C)C.O=C([O-])CS",
      "barrier": 0.79,
      "error": 0.03,
      "type": "hydrogen transfer between molecules"
    },
    {
      "product": "CC(SCC(=O)O)N(C)C",
      "barrier": 0.84,
      "error": 0.03,
      "type": "addition"
    },
    {
      "product": "CC(O/C(O)=C\\S)N(C)C",
      "barrier": 1.32,
      "error": 0.03,
      "type": "addition"
    },
    {
      "product": "CN(C)C(O)CC(=O)CS",
      "barrier": 1.51,
      "error": 0.03
    }
  ]
}


{
  "reactant": "C=CN(C)C.CC#CCS",
  "reactions_ev": [
    {
      "product": "CC#CCSC(C)N(C)C",
      "barrier": 0.79,
      "error": 0.03,
      "type": "addition"
    },
    {
      "product": "CC1=C(CS)C[CH-][N+]1(C)C",
      "barrier": 1.48,
      "error": 0.03,
      "type": "[3+2] cycloaddition"
    },
    {
      "product": "C=C=C(CS)C(C)N(C)C",
      "barrier": 1.71,
      "error": 0.03,
      "type": "addition"
    }
  ]
}


{
  "reactant": "C=CN(C)C.FC(F)(F)CS",
  "reactions_ev": [
    {
      "product": "CN(C)CCSCC(F)(F)F",
      "barrier": 2.73,
      "error": 0.04,
      "type": "addition"
    },
    {
      "product": "CN(C)CCC(S)C(F)(F)F",
      "barrier": 3.59,
      "error": 0.03,
      "type": "addition"
    }
  ]
}


{
  "reactant": "C=CN(C)C.SCCCl",
  "reactions_ev": [
    {
      "product": "CC(SCCCl)N(C)C",
      "barrier": 1.08,
      "error": 0.03,
      "type": "addition"
    },
    {
      "product": "CN(C)CCSCCCl",
      "barrier": 2.8,
      "error": 0.03,
      "type": "addition"
    },
    {
      "product": "CN(C)CCC(Cl)CS",
      "barrier": 4.08,
      "error": 0.03,
      "type": "addition"
    }
  ]
}


{
  "reactant": "C=CN(C)C.FC(F)(F)OCS",
  "reactions_ev": [
    {
      "product": "CC(SCOC(F)(F)F)N(C)C",
      "barrier": 0.93,
      "error": 0.04,
      "type": "addition"
    }
  ]
}


{
  "reactant": "CC(=O)O.CC(C)CS",
  "reactions_ev": [
    {
      "product": "CC(=O)SCC(C)C.O",
      "barrier": 2.04,
      "error": 0.03
    },
    {
      "product": "C.CC(C)CSC(=O)O",
      "barrier": 3.65,
      "error": 0.03
    }
  ]
}